Isomers by computed energy, kJ/mol (electronic energies, gas phase; best shapes found; from a machine-learned potential)

CC1(C#N)[C@H](N)C[C@H]1N  0
C[C@H]1NC(=N)[C@@]1(C)C=N  27 ± 3
C[C@H]1C(=N)N[C@@H]1CC=N  35 ± 3
C[C@@H]1[C@H](N)C[C@H]1NC#N  42 ± 3
C[C@@]1(C(=N)N)C=C[C@H]1N  62 ± 3
C[C@@]12C(=N)N[C@@H]1C[C@H]2N  70 ± 3
C[C@@]12C(N)=N[C@@H]1C[C@H]2N  78 ± 3

NC(=S)CC=O  0
C=C(N)SC=O  51 ± 2
C=C(N)OC=S  95 ± 2
C=C1NC(O)S1  95 ± 2

SC1=C2OC=NC2CC1  0
S=C1CCC2=NCOC12  19 ± 3
C=NC1CCC(=S)C1=O  24 ± 3
C=[NH+]C1CC=C([S-])C1=O  159 ± 3

CN1C[C@@](N)(O)C[C@H]1O  0
CNCC(N)(O)CC=O  25 ± 3
CNCC(N)(O)/C=C\O  60 ± 3
CNC[C@@]1(N)C[C@@H](O)O1  71 ± 3

C#C[Si@@](C)(N=O)[C@@H](C)C#N  0
C=C1[C@@](C)(C#N)[Si@]1(C)N=O  72 ± 9
C#C[Si](C)(N=O)C(C)=C=N  79 ± 9

NC1OCC(=O)C1=O  0
N=CC(=O)C(=O)CO  19 ± 2
O=C1CO[C@@H]2N[C@]12O  63 ± 2
N=COCC(O)=C=O  65 ± 2